Lowest calculated barriers found (gas phase, electronic energies; products apart)

reaction, barrier, reaction energy (eV)
O=C(O)OCCS>>OC1(O)OCCS1  1.83 ± 0.02  0.57 ± 0.02
O=C(O)OCCS>>O=C=O.OCCS  2.00 ± 0.02  -0.04 ± 0.02
O=C(O)OCCS>>C=CS.O=C(O)O  2.13 ± 0.02  0.66 ± 0.02
O=C(O)OCCS>>O.O=C1OCCS1  2.49 ± 0.02  0.35 ± 0.02
O=C(O)OCCS>>C=COC(=O)O.S  3.44 ± 0.09  0.93 ± 0.02